Easiest reactions found, calculated (gas phase, no zero-point energy; closed-shell steps only; machine-learned potential)

reaction, barrier, reaction energy (kcal/mol)
Nc1ccc(/C=C/[C@H]2C[C@H]2C(=O)O)cc1 -> Nc1ccc([C@H]2C[C@H]3C[C@H]3C(=O)O2)cc1 | 54.4 ± 1.2 | 0.4 ± 1.1
Nc1ccc(/C=C/[C@H]2C[C@H]2C(=O)O)cc1 -> C/C(=C/C=C/c1ccc(N)cc1)C(=O)O | 73.2 ± 2.3 | -10.9 ± 1.1
N#C/C=C/[C@H]1C[C@H]1CF -> N#CC/C=C\C/C=C/F | 39.9 ± 0.7 | -1.5 ± 0.6
N#C/C=C/[C@H]1C[C@H]1CF -> N#CC/C=C/C/C=C/F | 56.9 ± 0.6 | -3.6 ± 0.6
CS/C=C\[C@H]1C[C@@H]1C(C)C -> C=C(/C=C\CSC)C(C)C | 59.9 ± 2.1 | -3.9 ± 0.7